Addition, calculated (electronic energies, gas phase; relative to separate molecules; machine-learned potential, ±0.8 kcal/mol)

(barrier, reaction energy; kcal/mol)
C1=C2CCSC12.OC/N=C/[SiH3] | O/C=N/[C@@H]([SiH3])[C@]12CCS[C@H]1C2 | 15 | -75
CC1(O)O[SiH2]1.CO/C=C/BO | CO[C@@H](CBO)O[C@]1(C)O[SiH2]1 | 42 | -12
NC1C=C(O)C1.S=C1NS1 | N[C@@H]1CC(=O)[C@H]1S[C@@H]1NS1 | 27 | -33
CC1=C(F)NC1.OC1C=C1CS | C[C@@H]1CN[C@@]1(F)[C@H]1/C(=C\S)[C@@H]1O | 33 | -46
FC1=CC1Cl.SC1=CC1 | F[C@@H]1[C@H](Cl)[C@H]1[C@@H]1CC1=S | 21 | -64
C=C=CPO.CC1=CSCC1 | C=C[C@@H](PO)[C@@H]1SCCC1=C | 34 | -29